Calculated reactions, lowest barriers found (electronic energies, gas phase; reactants and products apart; closed-shell steps only; from a machine-learned potential)

Start: NC[C@H](N)[C@@H](N)CO
- N.NCC(N)/C=C\O: energy change 10 ± 1 kcal/mol; Ea = 75 ± 1 kcal/mol
- C=C(N)C(N)CO.N: energy change 12 ± 1 kcal/mol; Ea = 77 ± 1 kcal/mol
- C=C(N)C(N)CN.O: energy change 8 ± 1 kcal/mol; Ea = 79 ± 1 kcal/mol


Start: C[C@]1(C=O)O[C@@H]1B(O)O
- CC(C=O)(C=O)B(O)O: energy change -18 ± 1 kcal/mol; Ea = 57 ± 2 kcal/mol
- C=C(C=O)C(O)B(O)O: energy change -11 ± 1 kcal/mol; Ea = 65 ± 1 kcal/mol
- C/C(=C\B(O)O)OC=O: energy change -21 ± 1 kcal/mol; Ea = 68 ± 2 kcal/mol
- CC(=C=O)C(O)B(O)O: energy change -6 ± 1 kcal/mol; Ea = 78 ± 2 kcal/mol
- C=CC=O.O=CB(O)O: energy change 13 ± 1 kcal/mol; Ea = 79 ± 1 kcal/mol


Start: CCC1=NC=CCC1
- CCC1CC=CC=N1: energy change 3 ± 1 kcal/mol; Ea = 45 ± 1 kcal/mol
- CCC1=CCCC=N1: energy change 2 ± 1 kcal/mol; Ea = 47 ± 1 kcal/mol
- CC[C@]12C[C@H]1CC=N2: energy change 11 ± 1 kcal/mol; Ea = 65 ± 1 kcal/mol
- C1=NC2(CCC1)CC2: energy change 10 ± 1 kcal/mol; Ea = 65 ± 1 kcal/mol
- C/C=C1\CCC=CN1: energy change 3 ± 1 kcal/mol; Ea = 67 ± 1 kcal/mol
- CC[C@H]1N=C[C@H]2C[C@H]21: energy change 12 ± 1 kcal/mol; Ea = 67 ± 1 kcal/mol


Start: CCN1NC(Cl)=C1N
- CC/N=C(\N)C(=N)Cl: energy change -51 ± 1 kcal/mol; Ea = 22 ± 1 kcal/mol
- CC/N=C(/N)C(=N)Cl: energy change -46 ± 1 kcal/mol; Ea = 28 ± 1 kcal/mol
- CCN1[N-]C(Cl)C1=[NH2+]: energy change 15 ± 1 kcal/mol; Ea = 47 ± 1 kcal/mol
- C=C.NC1=NNC1Cl: energy change 11 ± 1 kcal/mol; Ea = 50 ± 1 kcal/mol
- CC[NH+]1NC(Cl)=C1[NH-]: energy change 33 ± 1 kcal/mol; Ea = 71 ± 1 kcal/mol


Start: O=C1C(F)=NC([O-])=C1CC1=[NH+]SSC1
- O=C1N=C(F)C(=O)C1CC1=CSSN1: energy change -18 ± 1 kcal/mol; Ea = 26 ± 1 kcal/mol


Start: C=C1CC(C)C(C)(C)C1
- C=C(C)CC(C)C(=C)C: energy change 16 ± 1 kcal/mol; Ea = 69 ± 1 kcal/mol
- C.C=C1C=C(C)C(C)C1: energy change 14 ± 1 kcal/mol; Ea = 91 ± 2 kcal/mol
- C[C@H]1C[C@@]2(C)C[C@]1(C)C2: energy change 7 ± 1 kcal/mol; Ea = 98 ± 1 kcal/mol
- CC1(C)C[C@@]2(C)C[C@@H]1C2: energy change 10 ± 1 kcal/mol; Ea = 100 ± 1 kcal/mol
- C=C(C)CC(=C)CCC: energy change 16 ± 1 kcal/mol; Ea = 107 ± 1 kcal/mol
- C#CCC(C)C(C)(C)C: energy change 31 ± 1 kcal/mol; Ea = 112 ± 1 kcal/mol


Start: CC[B-](C)(C)[NH+]1NC2(O)CC12
- CC[B-](C)(C)/[NH+]=C\CC(=N)O: energy change -67 ± 1 kcal/mol; Ea = 32 ± 2 kcal/mol


Start: C[C@]12OC[C@H]1O2.N#CC#COO
- C[C@]12O[C@@H](C(=C=C=N)OO)[C@H]1O2: energy change -17 ± 1 kcal/mol; Ea = 77 ± 1 kcal/mol